Calculated reaction energies (gas phase, no zero-point energy; products apart; closed-shell steps only)

# CCN1OCCN=C1C
* C=N/C(C)=N/CC.C=O, reaction energy 8 ± 3 kJ/mol
* C=C.CC1=NOCCN1, reaction energy 74 ± 3 kJ/mol
* C=C1NCCON1CC, reaction energy 46 ± 3 kJ/mol
* C/C=N\C(C)=N/CCO, reaction energy -107 ± 3 kJ/mol

# C=CNC(C)(F)NC
* C=C/N=C(/C)NC.F, reaction energy 41 ± 2 kJ/mol
* C=C/N=C(\C)NC.F, reaction energy 29 ± 2 kJ/mol
* C=CN/C(C)=N/C.F, reaction energy 36 ± 2 kJ/mol
* C/N=C(\C)F.CC=N, reaction energy 60 ± 2 kJ/mol
* C/N=C(/C)F.CC=N, reaction energy 56 ± 2 kJ/mol

# CN1O[C@@H](S)C(=O)[C@@]1(C)Br
* C/N=C(/C)Br.O=CS.[C-]#[O+], reaction energy -79 ± 3 kJ/mol
* CN1O[C@H]2S[C@@]2(O)[C@@]1(C)Br, reaction energy 56 ± 3 kJ/mol
* CN(O)C(C)(Br)C(=O)C=S, reaction energy 59 ± 3 kJ/mol
* C=N[C@](C)(Br)C(=O)[C@@H](O)S, reaction energy -94 ± 3 kJ/mol
* C=NOC(S)/C(O)=C(/C)Br, reaction energy 67 ± 3 kJ/mol

# CC1=C2NN2COC1C
* C[C@@H]1OCN=C2N[C@@]21C, reaction energy -72 ± 3 kJ/mol
* C[C@@H]1OCN=C2N[C@]21C, reaction energy -75 ± 3 kJ/mol
* C[C@@H]1OCN2C(=N)[C@@]12C, reaction energy -150 ± 3 kJ/mol

# CCC1(C)C=CCCC1=O
* C=C.CC1=C(O)CCC=C1, reaction energy 145 ± 2 kJ/mol
* CCC1(C)C=CCC=C1O, reaction energy 34 ± 2 kJ/mol
* C.CCC1=CC=CCC1=O, reaction energy 52 ± 2 kJ/mol
* CC[C@@]1(C)[C@H]2C=CC[C@]21O, reaction energy 106 ± 2 kJ/mol
* C=C/C=C\C(C)(C=O)CC, reaction energy 112 ± 2 kJ/mol
* CC/C(C)=C\CCC=C=O, reaction energy 109 ± 2 kJ/mol

# CN1OCNC1O
* CN1C=NCO1.O, reaction energy 32 ± 2 kJ/mol
* C=NC(O)NCO, reaction energy -103 ± 2 kJ/mol

# CCC(C)([SiH2]O)SNS
* CC[C@@]1(C)SNS[Si@H]1O.[H][H], reaction energy -24 ± 3 kJ/mol
* C/C=C(\C)[SiH2]O.SNS, reaction energy 107 ± 3 kJ/mol
* CCC(C)SNS[SiH2]O, reaction energy -70 ± 3 kJ/mol
* CC[C@@H](C)[Si@H](O)SNS, reaction energy -79 ± 3 kJ/mol
* CCC(C)[S+](NS)[SiH2][O-], reaction energy 73 ± 3 kJ/mol
* CCC(CSNS)[SiH2]O, reaction energy 12 ± 3 kJ/mol

# C/C(O)=C1/C(=O)NC1(C)C=S
* C/C(O)=C1/C(=O)N2[C@@H](S)[C@@]12C, reaction energy 94 ± 3 kJ/mol
* CC(=O)C(=C=O)C(C)(N)C=S, reaction energy 13 ± 3 kJ/mol

# CC(S)C(=S)C(=O)C(C)(C)Cl
* C[C@@H]1S[C@@]1(S)C(=O)C(C)(C)Cl, reaction energy -11 ± 3 kJ/mol
* C[C@@H]1SS[C@H]1C(=O)C(C)(C)Cl, reaction energy -32 ± 3 kJ/mol
* C=C(C)C(=O)C(=S)C(C)S.Cl, reaction energy 63 ± 3 kJ/mol
* C=CS.CC(C)(Cl)C(O)=C=S, reaction energy 192 ± 3 kJ/mol

# CCSC(S)SC
* CCS.CSC=S, reaction energy 47 ± 2 kJ/mol
* CCSC=S.CS, reaction energy 63 ± 2 kJ/mol
* CCC(S)SSC, reaction energy -37 ± 2 kJ/mol
* CCSC(=S)SC.[H][H], reaction energy 75 ± 2 kJ/mol

# C=C/C=N/S/C(O)=N\C
* C=C/C=N/SC(=O)NC, reaction energy -89 ± 3 kJ/mol
* C/N=C(/O)SN1C=CC1, reaction energy 84 ± 3 kJ/mol
* C=CC#N.CNC(O)=S, reaction energy -79 ± 3 kJ/mol
* C=CCN=S.CN=C=O, reaction energy 102 ± 9 kJ/mol

# CCN/C=C(/C)C(C)=O
* CC/N=C/C(C)=C(/C)O, reaction energy 21 ± 3 kJ/mol
* CC/N=C/C(C)C(C)=O, reaction energy 28 ± 3 kJ/mol
* CCNCC1(C)CC1=O, reaction energy 162 ± 3 kJ/mol
* C=C.CC(=O)/C(C)=C\N, reaction energy 89 ± 3 kJ/mol